Loss of propene: 6 computed examples (gas phase, no zero-point energy; products apart; closed-shell steps only)

(barrier, reaction energy; kcal/mol)
C/C(O)=C(\Br)CC(C)C>>C=C(Br)C(C)O.C=CC  64.7 ± 0.6  30.1 ± 0.6
C=C(SCCC)[C@H](C)[C@@H](C)O>>C=CC.CC(=S)[C@H](C)[C@@H](C)O  48.1 ± 0.8  18.8 ± 0.8
C=CCC(F)(Cl)NC>>C/N=C(\F)Cl.C=CC  58.7 ± 0.6  22.1 ± 0.6
CCCC(O)C#CCl>>C=CC.OC=C=CCl  54.1 ± 0.6  17.8 ± 0.6
C=CCC(C)(CCO)OC>>C=CC.CO/C(C)=C/CO  61.9 ± 0.5  17.9 ± 0.4
CC(C)[C@H]1C=CC[C@H]1C>>C=CC.CC1C=CCC1  62.5 ± 0.4  23.7 ± 0.4